[4+2] cycloaddition: 6 computed examples (gas phase, no zero-point energy; relative to separate molecules; closed-shell steps only; machine-learned potential, ±0.8 kcal/mol)

reaction energy, barrier in kcal/mol
- C=C=C/N=C\O.[O-]c1c[n+]#co1 → C=C1C=N[C@H](O)O[C@]12[CH-][N+]#CO2: -37.2, 16.4
- C=CC=C=NC.CC1=C(Cl)C1=S → C/N=C1\C=CCSC12C(C)=C2Cl: -37.6, 27.1
- CC1(C#N)NS1.N#C/N=C(\Cl)Br → C[C@]1(C2=NN=C=N[C@@]2(Cl)Br)NS1: +41.0, 56.0
- NC1(C=S)CO1.O=C(Cl)c1cocn1 → N[C@]1([C@@H]2OC(Cl)=C3N=CO[C@@H]3S2)CO1: +2.7, 25.1
- C=C(S)/C=N/S.CC1=CC1(O)O → C[C@]12CC(S)=CN(S)[C@H]1C2(O)O: -51.1, 24.2
- C#C/C(O)=C/C.C=C(C)P1OS1 → C[C@H]1C[C@](C)(P2OS2)C=C=C1O: -20.7, 24.4